Calculated reaction path (electronic energies, gas phase; ±0.03 eV)

CP(C)(=O)CCF → CP(C)(O)=CCF ([1,3] hydrogen shift)

17
reactant, positions in Å
C -0.24 0.63 0.96
P 0.31 0.12 -0.69
C -0.22 -1.58 -0.92
C 2.10 0.03 -0.52
O -0.15 1.05 -1.74
C -1.73 0.88 1.03
F -2.41 -0.33 0.93
H 0.06 -0.10 1.72
H 0.28 1.57 1.17
H -1.30 -1.60 -1.00
H 0.22 -1.96 -1.83
H 0.08 -2.21 -0.08
H 2.40 -0.67 0.26
H 2.49 1.02 -0.28
H 2.53 -0.29 -1.47
H -2.01 1.33 1.98
H -2.05 1.51 0.21

17
transition state, 2.35 eV above the reactant
C -0.17 0.82 1.00
P 0.40 0.15 -0.50
C -0.50 -1.22 -1.21
C 2.13 -0.33 -0.45
O 0.18 1.44 -1.34
C -1.57 0.54 1.39
F -1.75 -0.79 1.85
H 0.54 0.82 1.82
H -0.09 1.83 -0.20
H -1.56 -0.98 -1.22
H -0.17 -1.40 -2.23
H -0.35 -2.12 -0.61
H 2.25 -1.25 0.11
H 2.69 0.47 0.04
H 2.50 -0.46 -1.46
H -1.89 1.19 2.20
H -2.27 0.66 0.56

17
product, +1.44 eV relative to the reactant
C -0.17 0.50 1.15
P 0.36 0.16 -0.38
C -0.52 -1.15 -1.24
C 2.11 -0.21 -0.40
O 0.19 1.33 -1.50
C -1.58 0.35 1.55
F -1.89 -0.97 1.97
H 0.59 0.67 1.90
H 0.11 2.18 -1.05
H -1.58 -0.95 -1.18
H -0.22 -1.18 -2.29
H -0.32 -2.10 -0.76
H 2.29 -1.17 0.08
H 2.64 0.56 0.15
H 2.48 -0.23 -1.42
H -1.83 0.99 2.40
H -2.28 0.56 0.74

Bond lengths, start to saddle to product (Å; atoms in order): C1–H9 1.09, 1.57, 2.78; O5–H9 2.99, 1.23, 0.96


C/C(NN)=C1/CCC(=O)C1 → C=C/C(CC=O)=C(/C)NN

22
reactant, positions in Å
C -1.36 -1.80 -1.12
C -0.22 -0.85 -0.90
N 0.74 -0.88 -1.94
N 2.12 -1.02 -1.58
C -0.12 -0.03 0.15
C 0.92 1.07 0.29
C 0.24 2.12 1.17
C -0.75 1.34 2.02
O -1.19 1.68 3.09
C -1.08 0.04 1.30
H -1.74 -1.70 -2.14
H -2.19 -1.60 -0.44
H -1.04 -2.83 -0.98
H 0.53 -1.60 -2.61
H 2.18 -1.46 -0.67
H 2.51 -0.10 -1.49
H 1.21 1.47 -0.68
H 1.83 0.71 0.79
H 0.90 2.72 1.79
H -0.35 2.81 0.55
H -0.98 -0.79 2.02
H -2.13 0.07 1.00

22
transition state, 3.51 eV above the reactant
C -1.27 -1.90 -1.09
C -0.13 -0.93 -0.95
N 0.78 -1.09 -1.95
N 2.09 -0.60 -1.93
C -0.11 0.02 0.03
C 0.84 1.03 0.34
C 0.21 2.12 1.15
C -0.41 1.08 2.11
O -0.79 1.31 3.29
C -1.15 0.13 1.13
H -1.74 -1.79 -2.06
H -2.03 -1.73 -0.33
H -0.92 -2.92 -1.00
H 0.67 -1.89 -2.55
H 2.49 -0.73 -1.01
H 2.08 0.39 -2.14
H 1.81 1.14 -0.13
H 0.68 0.41 2.04
H 0.92 2.76 1.67
H -0.52 2.73 0.60
H -1.41 -0.83 1.58
H -2.07 0.64 0.82

22
product, +0.90 eV relative to the reactant
C -0.95 -2.06 -0.91
C -0.07 -0.84 -0.86
N 1.06 -0.95 -1.69
N 2.35 -0.72 -1.13
C -0.32 0.28 -0.14
C 0.44 1.50 -0.38
C 0.44 2.59 0.41
C -0.77 0.18 2.30
O -0.94 0.94 3.22
C -1.38 0.33 0.93
H -1.01 -2.41 -1.95
H -1.97 -1.86 -0.59
H -0.55 -2.87 -0.31
H 1.09 -1.84 -2.16
H 2.30 -0.86 -0.13
H 2.58 0.26 -1.26
H 0.98 1.54 -1.32
H -0.12 -0.72 2.41
H 0.98 3.47 0.11
H -0.08 2.62 1.36
H -2.09 -0.49 0.81
H -1.94 1.27 0.90

Bond lengths, start to saddle to product (Å; atoms in order): C6–H18 1.09, 1.82, 3.61; C7–C8 1.52, 1.54, 3.29; C8–H18 2.92, 1.29, 1.11


CN1CCCN=C1[SiH2]N → CN1CCCN/C1=[SiH]\N ([1,3] hydrogen shift)

22
reactant, positions in Å
C -2.03 -0.22 0.05
N -0.61 -0.43 0.22
C -0.24 -1.35 1.28
C 1.25 -1.62 1.20
C 2.00 -0.29 1.24
N 1.50 0.67 0.27
C 0.28 0.56 -0.14
Si -0.17 1.91 -1.38
N -0.78 1.18 -2.82
H -2.23 0.30 -0.88
H -2.53 -1.19 0.00
H -2.47 0.34 0.89
H -0.50 -0.93 2.26
H -0.81 -2.26 1.15
H 1.56 -2.26 2.03
H 1.47 -2.14 0.27
H 1.92 0.15 2.23
H 3.06 -0.44 1.05
H 1.04 2.72 -1.53
H -1.27 2.77 -0.88
H -0.20 0.51 -3.30
H -1.27 1.75 -3.49

22
transition state, 1.91 eV above the reactant
C -2.09 -0.45 -0.02
N -0.68 -0.42 0.31
C -0.22 -1.30 1.38
C 1.29 -1.47 1.31
C 1.97 -0.11 1.21
N 1.40 0.62 0.08
C 0.14 0.47 -0.26
Si 0.02 1.89 -1.59
N -0.90 1.43 -2.99
H -2.26 0.18 -0.88
H -2.39 -1.47 -0.26
H -2.69 -0.10 0.82
H -0.51 -0.89 2.35
H -0.72 -2.26 1.27
H 1.64 -2.01 2.18
H 1.55 -2.06 0.42
H 1.82 0.46 2.13
H 3.04 -0.21 1.05
H 1.62 1.57 -0.82
H -0.93 2.84 -0.92
H -0.43 1.07 -3.81
H -1.73 1.94 -3.26

22
product, +1.09 eV relative to the reactant
C -1.94 -0.50 -0.28
N -0.55 -0.42 0.12
C -0.16 -1.32 1.20
C 1.35 -1.43 1.31
C 1.94 -0.04 1.35
N 1.45 0.68 0.19
C 0.24 0.54 -0.36
Si 0.05 1.90 -1.81
N -1.38 1.40 -2.75
H -2.09 0.07 -1.19
H -2.21 -1.54 -0.46
H -2.58 -0.12 0.52
H -0.59 -0.97 2.14
H -0.60 -2.30 0.99
H 1.61 -1.99 2.21
H 1.74 -1.97 0.45
H 1.66 0.47 2.27
H 3.03 -0.07 1.30
H 2.04 1.34 -0.29
H -0.62 2.81 -0.80
H -1.20 1.26 -3.73
H -2.22 1.93 -2.65

Changing bonds at start, saddle and product (Å; atoms numbered as listed): Si8–H19 1.47, 1.81, 2.57; N6–H19 2.77, 1.32, 1.01